Calculated relative energies of isomers, kcal/mol (electronic energies, gas phase; best shapes found; from a machine-learned potential, ±0.4 kcal/mol)

isomer,energy
O=CCOc1ccccc1,0.0
O/C=C/Oc1ccccc1,8.9
C=COC1C=CC=CC1=O,28.3